Computed reactions and their energies (gas phase, electronic energies; products apart; closed-shell steps only)

N#Cc1ccc(-c2cc(C3CO3)no2)cc1
1. N#Cc1ccc(-c2cc(CC=O)no2)cc1; ΔE = -22.4 ± 1.1 kcal/mol
2. CC(=O)c1cc(-c2ccc(C#N)cc2)on1; ΔE = -29.1 ± 1.1 kcal/mol
C=CC(Cl)ON
1. NO/C=C/CCl; ΔE = +1.0 ± 0.4 kcal/mol  ([1,3] shift of a group)
2. C1=CONC1.Cl; ΔE = +5.8 ± 0.4 kcal/mol  (loss of hydrogen chloride)
3. C=C=CON.Cl; ΔE = +35.2 ± 0.4 kcal/mol  (loss of hydrogen chloride)
4. C/C=C\Cl.N=O; ΔE = +25.8 ± 0.4 kcal/mol
5. C=CC(N)OCl; ΔE = +1.3 ± 0.4 kcal/mol
OCc1cc(C(F)(F)F)no1
1. O=C(C=C=NC(F)(F)F)CO; ΔE = -3.7 ± 0.8 kcal/mol
2. O=CC1CC(C(F)(F)F)=NO1; ΔE = +10.7 ± 0.8 kcal/mol
3. C=O.FC(F)(F)c1ccon1; ΔE = +21.0 ± 0.8 kcal/mol  (loss of formaldehyde)
4. OC=C=C/C(=N\O)C(F)(F)F; ΔE = +40.7 ± 0.8 kcal/mol
5. O/C=C1\C=C(C(F)(F)F)[N-][OH+]1; ΔE = +72.8 ± 0.8 kcal/mol  ([1,3] hydrogen shift)